Calculated reactions (gas phase, electronic energies; relative to separate molecules; from a machine-learned potential, ±0.019 eV)

BO.NCCBr
- NC([BH2-][OH2+])CBr: barrier 2.34 eV
- CCN.OBBr: barrier 2.39 eV